Calculated reaction energies (electronic energies, gas phase; reactants and products apart; from a machine-learned potential, ±0.7 kcal/mol)

From OC1=C(CF)OCCO1
- C=C1OCCOC1=O.F: ΔE = -10.4 kcal/mol
- O=C=C(CF)OCCO: ΔE = 20.1 kcal/mol

* * *

From OCC[CH+]/C=C\F
- [OH+]=CCC/C=C\F: ΔE = -10.0 kcal/mol

* * *

From CC(=O)O.COC(=O)CS
- COC(O)(CS)OC(C)=O: ΔE = 3.7 kcal/mol
- COC(=O)CSC(C)(O)O: ΔE = 0.6 kcal/mol
- CO/C(=C\S)OC(C)(O)O: ΔE = 30.0 kcal/mol
- COC(O)(CS)CC(=O)O: ΔE = 3.1 kcal/mol
- COC(=O)C(S)C(C)(O)O: ΔE = -0.9 kcal/mol